Calculated reaction energies (electronic energies, gas phase; products apart; closed-shell steps only; ±3 kJ/mol)

CC/C(C)=N/N(C)CNOC

| product | reaction energy (kJ/mol) |
|---|---|
| CC/C(C)=N/N(C)C=N.CO | -119 |

COC(N=O)N/C(C)=C\Cl

| product | reaction energy (kJ/mol) |
|---|---|
| CO/C=N/C(C)=C\Cl.N=O | +68 |